Addition: 9 computed examples (electronic energies, gas phase; relative to separate molecules; closed-shell steps only; ±3 kJ/mol)

(reaction energy; kJ/mol)
C1=CCN=C1.S=C1CC1(S)Br | S[C@@]1(Br)C[C@H]1S[C@@H]1C=CC=N1 | -124
CC(ON)ON.N#C/C=C\Cl | CC(ON)ONC(=N)/C=C\Cl | -51
O=C(Br)/C=C/S.OCC(F)CCl | O[C@@](Br)(/C=C/S)OC[C@H](F)CCl | -7
NCC1=CCO1.OC(=C=S)CF | N/C=C1\OCC1S/C=C(\O)CF | -181
O/C=C\NO.OCC1(O)C=C1 | OCC1(OC(O)CNO)C=C1 | -91
C=NC(C)SN.S[C@@]12CO[C@@H]1C2 | C[C@@H](NCS[C@@]12CO[C@@H]1C2)SN | -89
CN1C=C1N.C[C@@H]1O[Si@]1(N)O | CC1O[Si]1(O)NC1(N)[CH-][NH+]1C | -53
CC(C=N)CS.N=C[SiH2]CBr | C[C@@H](CS)[C@H](N)[Si@@H](C=N)CBr | -88
CC(N)N=C=N.CC1=CC=CC1 | C/C(N)=N/C(=N)C1(C)CC=CC1 | -144